Lowest calculated barriers found (gas phase, no zero-point energy; products apart; ±0.5 kcal/mol)

Start: CC(=O)Oc1ccc(C=O)o1
  CC(=O)O/C(C=O)=C\C=C=O   activation energy 51.2 kcal/mol, ΔE = 13.2 kcal/mol
  C=C=O.O=CC1=CCC(=O)O1   activation energy 56.1 kcal/mol, ΔE = 27.4 kcal/mol